Calculated reactions, lowest barriers found (gas phase, no zero-point energy)

Reactions of C[C@@H]1[C@H](Br)[C@@H]2C[C@H]1O2
1. C=C[C@@H](Br)[C@@H](C)C=O; barrier 54.1 ± 2.1 kcal/mol   reaction energy -9.8 ± 0.6 kcal/mol
2. C=C[C@H](C)[C@H](Br)C=O; barrier 55.1 ± 2.1 kcal/mol   reaction energy -8.3 ± 0.6 kcal/mol
3. CC1=CC[C@H](O)[C@H]1Br; barrier 66.1 ± 0.7 kcal/mol   reaction energy -23.3 ± 0.6 kcal/mol